Computed reactions, easiest found (gas phase, electronic energies; products apart; from a machine-learned potential, ±3 kJ/mol)

From CB(CC#N)[C@@H](C)[C@H](C)Cl

| product | barrier (kJ/mol) | reaction energy (kJ/mol) |
|---|---|---|
| C/C=C(\C)B(C)CC#N.Cl | 205 | 69 |
| C=CC(C)B(C)CC#N.Cl | 230 | 87 |